Hydrogen transfer between molecules, calculated barrier (electronic energies, gas phase; relative to separate molecules)

(barrier; kcal/mol)
OCOC(F)(F)F.[CH2-][S+](C)C → C[S+](C)C.[O-]COC(F)(F)F: -4 ± 1
CC/N=C(/N)F.N=C=C(S)C=N → CCNC(=[NH2+])F.N=C=C([S-])C=N: -3 ± 1
C/C=C(\O)N=S.C1=NSCCN1 → C1=N[S+]=CCN1.CC/C(O)=N/[S-]: 25 ± 2
C#COCSN.CNS → C=C=[O+]CSN.CN[S-]: 26 ± 1
C/C=C(\O)N=S.C1=NSCCN1 → C1=NCC[S+]=N1.CC/C(O)=N/[S-]: 32 ± 2
Cc1cc(=S)n(N)o1.N=C=C=C=CO → C=C1C=C([S-])N(N)O1.N=CC#CC=[OH+]: 40 ± 2